Retro-[2+2] cycloaddition, calculated barrier (electronic energies, gas phase; closed-shell steps only; machine-learned potential)

barrier in kcal/mol
CC1=C(C#N)CO1 | C=O.CC#CC#N | 67.6 ± 0.5
C[C@@H](N)[C@H]1CCN1C | C=CC(C)N.C=NC | 64.2 ± 2.1
C=NC(=O)S[C@@H]1OC[C@H]1CC | C=NC(=O)S/C=C/CC.C=O | 60.3 ± 2.2
O=C(F)[C@@H]1[C@@H]2SC(=O)N12 | O=C(F)C1C=N1.O=C=S | 43.5 ± 0.6
C[C@@H]1CC(=O)[C@@]1(C)C#N | C=CC.CC(=C=O)C#N | 49.9 ± 0.6
COC1(OC)CCN1 | C=C(OC)OC.C=N | 62.5 ± 2.1